Computed reactions, easiest found (gas phase, electronic energies; reactants and products apart; closed-shell steps only; machine-learned potential)

# CB(C)CBr

| product | reaction energy (eV) | barrier (eV) | kind |
|---|---|---|---|
| CCB(C)Br | -0.88 ± 0.02 | 1.80 ± 0.02 |  |
| Br.CB1CC1 | 1.87 ± 0.02 | 3.48 ± 0.09 | loss of hydrogen bromide |


# Cl/C=C\C1CN1.OC1=NNC1

| product | reaction energy (eV) | barrier (eV) | kind |
|---|---|---|---|
| O=C1CNN1[C@H](Cl)C[C@H]1CN1 | -1.64 ± 0.03 | 1.33 ± 0.03 | addition |
| O[C@]1([C@@H](Cl)C[C@H]2CN2)CN=N1 | -1.05 ± 0.03 | 1.37 ± 0.04 | addition |
| OC1=CNN1[C@H](CCl)[C@@H]1CN1 | -0.31 ± 0.03 | 1.91 ± 0.03 | addition |
| Cl[C@H](C[C@H]1CN1)OC1=NNC1 | -0.69 ± 0.03 | 2.34 ± 0.03 | addition |


# CC1C/C1=C(\N)C#N

| product | reaction energy (eV) | barrier (eV) | kind |
|---|---|---|---|
| C=C1[C@H](C)[C@]1(N)C#N | 0.21 ± 0.02 | 1.62 ± 0.09 | [1,3] shift of a group |
| CC1=C(C(N)=C=N)C1 | 1.77 ± 0.02 | 3.17 ± 0.02 | [1,5] hydrogen shift |
| N=C=C(N)[C@@]12C[C@H]1C2 | 1.75 ± 0.02 | 3.68 ± 0.09 |  |


# CCC(N)(CO)[SiH2]C

| product | reaction energy (eV) | barrier (eV) | kind |
|---|---|---|---|
| CCC(=N)C[SiH2]C.O | -0.03 ± 0.02 | 3.02 ± 0.03 | loss of water |
| CCC(N)CO[SiH2]C | -1.13 ± 0.02 | 3.30 ± 0.03 |  |
| C/C=C(\CO)[SiH2]C.N | 0.57 ± 0.02 | 3.33 ± 0.02 | loss of ammonia |
| CC[C@]1(N)C[Si@@H]1C.O | 0.90 ± 0.02 | 3.93 ± 0.09 | loss of water |
| C=O.CCC(N)[SiH2]C | 0.95 ± 0.02 | 4.08 ± 0.02 | loss of formaldehyde |
| CC.C[SiH2]C(=N)CO | 0.68 ± 0.02 | 4.60 ± 0.02 | loss of ethane |